Calculated reaction energies (electronic energies, gas phase; ±3 kJ/mol)

**C=C(C)C#CC1=CCN1**
* C=CC(=N)C#CC(=C)C, reaction energy -81 kJ/mol
* CC1=C=C=C2NCC2C1, reaction energy 138 kJ/mol